Calculated reaction energies (gas phase, electronic energies; products apart, ions in contact; closed-shell steps only)

reaction, reaction energy (kJ/mol)
O=C(OCO)OCc1ccc(Cl)cc1>>C=O.O=C(O)OCc1ccc(Cl)cc1,70 ± 4
CNC1(N)CCC=C1C>>CC1=CCCC1=N.CN,39 ± 3
CNC1(N)CCC=C1C>>C/N=C1\CCC=C1C.N,17 ± 3
CNC1(N)CCC=C1C>>CNC1=C(C)C=CC1.N,50 ± 3
CNC1(N)CCC=C1C>>CNC1=CCC=C1C.N,36 ± 3
CNC1(N)CCC=C1C>>CN1[C@@]2(C)CCC[C@@]12N,46 ± 3
CNC1(N)CCC=C1C>>C/C=C/CCC(=N)NC,10 ± 3
CC(Br)C1=CC1=O>>Br.CC=C=C=C=O,67 ± 2
CC(Br)C1=CC1=O>>C/C(Br)=C1C=C/1O,91 ± 2
CC1=COCC(C)CC1>>C=C(C)CCC(C)C=O,0 ± 2
CC1=COCC(C)CC1>>C[C@H]1CC[C@](C)(C=O)C1,-67 ± 2
CC1=COCC(C)CC1>>C[C@H]1CC[C@@](C)(C=O)C1,-67 ± 2
CC1=COCC(C)CC1>>C=CCC/C(C)=C\OC,90 ± 2
CC1=COCC(C)CC1>>CC1=CCC(CO)CC1,-41 ± 2
C[C@H]1OCN(CN)[C@]1(N)CN>>C=N.C[C@H]1OCN[C@]1(N)CN,73 ± 3
C[C@H]1OCN(CN)[C@]1(N)CN>>CC(OCNCN)C(=N)CN,38 ± 3
COCCOC(=O)OCBr>>C=COC.O=C(O)OCBr,44 ± 3
COCCOC(=O)OCBr>>C=COC(=O)OCBr.CO,70 ± 3
COCCOC(=O)OCBr>>CO[C@H]1CO[C@H](OCBr)O1,49 ± 3
CC/C(CN)=N/CBr>>C=[NH+]/C(=C/N)CC.[Br-],29 ± 2
CC/C(CN)=N/CBr>>C=C(CC)/N=C/Br.N,52 ± 2
CC/C(CN)=N/CBr>>C/C=C(/CN)NCBr,-10 ± 2
C=CCCOC(=O)OCO>>C=CCCOC(=O)O.C=O,70 ± 2
C=CCCOC(=O)OCO>>C=CC=C.O=C(O)OCO,49 ± 2
C=CCCOC(=O)OCO>>C=CCC(=O)OCO.C=O,103 ± 2
C=CCCOC(=O)OCO>>C=CCCOCO.O=C=O,5 ± 2
ClC12OC=C1S2>>O=CC1=C(Cl)S1,-189 ± 2
ClC12OC=C1S2>>Clc1oc[c-][s+]1,-190 ± 2
ClC12OC=C1S2>>[S-]C1=C[O+]=C1Cl,-62 ± 9
Cl[C@]12CCCC[C@@H]1C2>>ClC1CC=CCCC1,-147 ± 2
Cl[C@]12CCCC[C@@H]1C2>>ClC1=CCCCCC1,-143 ± 2
COC(=O)OC>>COC.O=C=O,0 ± 1
COC(=O)OC>>COC1(O)CO1,158 ± 1
COC(=O)OC>>C.C=O.O=C=O,16 ± 1
COC(=O)OC>>C=O.COC=O,116 ± 1
COC(=O)OC>>C=O.CO[C]O,297 ± 1
C#C/C(Cl)=C(/Cl)CO>>C=C(Cl)C(Cl)=C=CO,-16 ± 2
C#C/C(Cl)=C(/Cl)CO>>C#C[C@@]1(Cl)[C@@H](Cl)[C@H]1O,51 ± 2
C#C/C(Cl)=C(/Cl)CO>>ClC1=C=COCC1Cl,76 ± 2